Calculated barriers (gas phase, no zero-point energy; closed-shell steps only; from a machine-learned potential)

Reactions of NC(Br)CC(F)(F)F

| product | barrier (eV) | kind |
|---|---|---|
| Br.N=CCC(F)(F)F | 1.15 ± 0.02 | loss of hydrogen bromide |
| Br.N/C=C\C(F)(F)F | 1.26 ± 0.02 | loss of hydrogen bromide |
| Br.N/C=C/C(F)(F)F | 2.89 ± 0.02 | loss of hydrogen bromide |
| F.NC(Br)C=C(F)F | 3.32 ± 0.02 | loss of hydrogen fluoride |
| F.NC1(Br)CC1(F)F | 4.33 ± 0.02 | loss of hydrogen fluoride |

Reactions of C=CCC(C)Br

| product | barrier (eV) | kind |
|---|---|---|
| Br.C=C/C=C/C | 2.23 ± 0.02 | loss of hydrogen bromide |
| Br.C=CCC=C | 2.35 ± 0.02 | loss of hydrogen bromide |
| C=CBr.C=CC | 2.74 ± 0.02 | loss of propene |
| C[C@@H]1C[C@@H]1CBr | 2.74 ± 0.02 |  |
| C=CC(C)CBr | 2.79 ± 0.02 |  |
| C=CCCCBr | 3.06 ± 0.02 |  |
| BrC1CCCC1 | 4.51 ± 0.02 |  |

Reactions of Nc1ccc(CC(Br)OC(F)(F)F)cc1

| product | barrier (eV) | kind |
|---|---|---|
| Br.Nc1ccc(/C=C\OC(F)(F)F)cc1 | 2.18 ± 0.05 | loss of hydrogen bromide |
| N=C1C=CC(CC(Br)OC(F)(F)F)=CC1 | 3.53 ± 0.05 | hydrogen shift |
| N[C@H]1C=C[C@]2(C=C1)C[C@@]2(Br)OC(F)(F)F | 4.16 ± 0.05 |  |
| Br.Nc1ccc(CC(=O)C(F)(F)F)cc1 | 5.05 ± 0.10 | loss of hydrogen bromide |

Reactions of N#CCC(Br)CF

| product | barrier (eV) | kind |
|---|---|---|
| N#CCC(F)CBr | 2.54 ± 0.02 |  |
| Br.N#C/C=C/CF | 2.71 ± 0.02 | loss of hydrogen bromide |
| Br.N#CC/C=C\F | 2.95 ± 0.02 | loss of hydrogen bromide |
| C=C(Br)CC#N.F | 3.02 ± 0.02 | loss of hydrogen fluoride |
| C=C=N.F/C=C/Br | 3.45 ± 0.02 |  |
| C=C=N.F/C=C\Br | 3.53 ± 0.02 |  |
| N#CC(CF)CBr | 3.69 ± 0.02 |  |

Reactions of C[Si](C)(C)C(Br)CC(N)=O

| product | barrier (eV) | kind |
|---|---|---|
| C[Si](C)(C)C(Br)CC(=N)O | 2.02 ± 0.03 | [1,3] hydrogen shift |
| Br.C[Si](C)(C)/C=C/C(N)=O | 2.15 ± 0.03 | loss of hydrogen bromide |
| CC(CC(N)=O)[Si](C)(C)Br | 2.23 ± 0.03 |  |
| C[Si](C)(C)C(Br)/C=C(\N)O | 2.56 ± 0.03 | [1,3] hydrogen shift |
| C[Si](C)(C)C(Br)C=C=O.N | 3.44 ± 0.03 | loss of ammonia |
| CC(Br)[Si](C)(C)C.N=C=O | 3.84 ± 0.03 | loss of isocyanic acid |

Reactions of O=[N+]([O-])CC(Cl)Br

| product | barrier (eV) | kind |
|---|---|---|
| C=C(Cl)Br.O=NO | 2.33 ± 0.02 |  |
| O=NOC(Cl)CBr | 2.45 ± 0.02 |  |
| [O-]/[N+](O)=C\C(Cl)Br | 2.79 ± 0.02 | [1,3] hydrogen shift |
| O=NOCC(Cl)Br | 2.83 ± 0.02 | [1,2] shift of a group |

Reactions of C#CC(Br)CC(F)(F)F

| product | barrier (eV) | kind |
|---|---|---|
| FC(F)(F)CC=C=CBr | 2.25 ± 0.09 | [1,3] shift of a group |
| C#CC(Br)C=C(F)F.F | 3.27 ± 0.03 | loss of hydrogen fluoride |
| F/C=C1/C(Br)CC1(F)F | 4.40 ± 0.09 |  |
| C#CC(Br)C(F)(F)CF | 4.79 ± 0.03 |  |

Reactions of C=C(C)CC(Br)C1CCC1

| product | barrier (eV) | kind |
|---|---|---|
| Br.C=C(C)CC=C1CCC1 | 2.32 ± 0.03 | loss of hydrogen bromide |
| C=C(C)CC(Br)C(=C)CC | 3.57 ± 0.09 |  |
| CC1(C)C[C@@H](Br)[C@@H]2CC[C@@H]21 | 4.08 ± 0.03 |  |

Reactions of CC(C)(C)C(Br)CC#N

| product | barrier (eV) | kind |
|---|---|---|
| Br.CC(C)(C)/C=C/C#N | 2.29 ± 0.03 | loss of hydrogen bromide |
| Br.CC(C)(C)/C=C\C#N | 2.32 ± 0.03 | loss of hydrogen bromide |
| CC1(C)CC(=N)CC1Br | 4.09 ± 0.03 |  |
| [C-]#[N+]C(C)(Br)C(C)(C)C | 4.66 ± 0.03 |  |
| CC(C)(C)C1(Br)CC1=N | 4.79 ± 0.03 |  |

Reactions of FC(F)(F)OC[C@@H](Br)[C@H]1CO1

| product | barrier (eV) | kind |
|---|---|---|
| Br.FC(F)(F)O/C=C/C1CO1 | 2.68 ± 0.03 | loss of hydrogen bromide |
| CC(=O)C(Br)COC(F)(F)F | 2.72 ± 0.09 |  |
| OC/C=C(/Br)COC(F)(F)F | 2.80 ± 0.03 |  |
| FC(F)(F)OC[C@H]1CO[C@@H]1Br | 4.42 ± 0.04 |  |

Reactions of O=CCC(Br)c1cccs1

| product | barrier (eV) | kind |
|---|---|---|
| Br.O=C/C=C/c1cccs1 | 1.79 ± 0.03 | loss of hydrogen bromide |
| C=COC1C=CS/C1=C/Br | 2.60 ± 0.03 | [3,3] sigmatropic shift |
| C=COC1C=CS/C1=C\Br | 2.62 ± 0.03 | [3,3] sigmatropic shift |
| O/C=C/C(Br)c1cccs1 | 3.05 ± 0.03 | [1,3] hydrogen shift |
| [O-]/C=C\[C@@H](Br)[C@H]1C=CC=[S+]1 | 3.11 ± 0.03 | [1,3] hydrogen shift |
| O=C1C[C@@H](Br)[C@]12C=CCS2 | 3.12 ± 0.03 |  |
| O=CC/C(Br)=C1/C=CCS1 | 4.08 ± 0.03 | [1,5] hydrogen shift |

Reactions of C=CCCC(Br)N(C)C

| product | barrier (eV) | kind |
|---|---|---|
| Br.C=CC/C=C/N(C)C | 1.06 ± 0.03 | loss of hydrogen bromide |